Isomers by computed energy, kcal/mol (gas phase, no zero-point energy; best shapes found; ±0.7 kcal/mol)

| isomer | energy |
|---|---|
| C=C1SC(OC)/C1=N/C | 0.0 |
| C#C/C(=C\S)N(C)OC | 50.5 |
| C=C=C(C=S)N(C)OC | 51.0 |

---

| isomer | energy |
|---|---|
| N#CCCc1ccc(N)cc1 | 0.0 |
| N#CCCC1=CCC(=N)C=C1 | 27.5 |
| C=C=NC1C=C(N)C=CC1=C | 61.3 |